[1,2] hydrogen shift: 12 computed examples (electronic energies, gas phase; closed-shell steps only; machine-learned potential)

(barrier, reaction energy; kcal/mol)
CC1=C(CN=S)C(C)C1=O>>CC1=C([O-])C(C)/C1=C/[NH+]=S  44.3 ± 2.1  -16.9 ± 2.1
CCCC(Cl)C1=CNO1>>CCC[C@H](Cl)[C@H]1[C]NO1  60.4 ± 0.6  27.3 ± 0.6
C/C(=C(/O)CCO)N(C)C>>CC(C([O-])CCO)=[N+](C)C  69.8 ± 0.8  29.8 ± 0.7
CC/C(N)=C(/S)CO>>CCC(=[NH2+])C([S-])CO  35.3 ± 0.6  12.3 ± 0.6
CC1=N[SiH2]CN1C(C)(N)O>>CC1=[N+](C(C)(N)O)C[SiH-]N1  70.9 ± 0.7  21.2 ± 0.7
CC1=C(C#CC(F)S)NNC1>>CC1=C(C#CC(F)S)[N-][NH2+]C1  56.9 ± 0.8  28.1 ± 0.8
CO[C@H]1[C@H]2C=NN12>>COC1C2=C[N-][NH+]21  49.6 ± 0.5  37.5 ± 0.5
Cn1[c-][n+](C)cc1[Si](C)(C)C>>CN1[C][NH+](C)[C-]=C1[Si](C)(C)C  90.5 ± 0.8  73.1 ± 0.8
C=NCCOC(CC)CC>>[CH]NCCOC(CC)CC  82.1 ± 0.7  35.1 ± 0.7
CN(C)C1CCC(Cl)=N1>>CN(C)C1=[NH+][C-](Cl)CC1  78.1 ± 0.6  39.5 ± 0.6
F[C@H]1C[C@@H]2C=NCN2S1>>F[C@H]1C[C@@H]2[C]NCN2S1  81.3 ± 0.6  34.0 ± 0.6
CC1=NN[C@H](C)[C@H]1C>>CC1=[NH+][N-][C@H](C)[C@H]1C  67.0 ± 0.6  26.1 ± 0.6